Calculated reactions and barriers (gas phase, electronic energies; relative to separate molecules; products apart, ions in contact; closed-shell steps only)

reactant: CC(C)(CN)[SH:3].NC(C#[CH:1])=[C:2]=S
product: CC(C)(CN)[S:3][CH:1]=C=C(N)[CH:2]=S
bonds: broken S3–H4; formed C1–S3, C2–H4
barrier: 129 ± 4 kJ/mol
reaction energy: -149 ± 4 kJ/mol

reactant: C#C[C:1]1([Cl:2])COC1=[C:3]=O
product: C#C[C:1]1=C([C:3](=O)[Cl:2])OC1
bonds: broken C1–Cl2; formed Cl2–C3
barrier: 140 ± 3 kJ/mol
reaction energy: -117 ± 3 kJ/mol

reactant: O=C=C1OC[C:2]1(C#[CH:1])[Cl:3]
product: O=C=C1OC[C:2]1=C=[CH:1][Cl:3]
bonds: broken C2–Cl3; formed C1–Cl3
barrier: 193 ± 3 kJ/mol
reaction energy: -14 ± 3 kJ/mol

reactant: Cl[C:2]1(C#[CH:1])CO[C:3]1=C=[O:4]
product: Cl[C:2]1=C=[CH:1][O:4]C#[C:3]OC1
bonds: broken C2–C3; formed C1–O4
barrier: 223 ± 3 kJ/mol
reaction energy: +157 ± 3 kJ/mol

reactant: C/[O+]=C(/OC[SiH3])[O:1][CH2:2][O:3][CH3:4]
product: C/[O+]=C(/OC[SiH3])[O:1][CH3:4].[CH2:2]=[O:3]
bonds: broken O1–C2, O3–C4; formed O1–C4
barrier: 294 ± 3 kJ/mol
reaction energy: +73 ± 3 kJ/mol

reactant: O=[C:1]1C(F)=C[CH:2]1F
product: O=[C:1]=C(F)/C=[CH:2]/F
bonds: broken C1–C2
barrier: 126 ± 2 kJ/mol
reaction energy: +47 ± 2 kJ/mol

reactant: O=C1[C:1](F)=C[CH:2]1[F:3]
product: O=C1[C:1](F)([F:3])C=[CH:2]1
bonds: broken C2–F3; formed C1–F3
barrier: 249 ± 2 kJ/mol
reaction energy: -28 ± 2 kJ/mol

reactant: O=C1[C:1](F)=[CH:2][CH:3]1[F:4]
product: O=C1[C@@:1]2(F)[C@H:2]([F:4])[C@@H:3]12
bonds: broken C3–F4; formed C1–C3, C2–F4
barrier: 257 ± 2 kJ/mol
reaction energy: +99 ± 2 kJ/mol

reactant: FC1=C[CH:2](F)C1=[O:1]
product: FC1=C([OH:1])[C:2](F)=C1
bonds: broken C2–H3; formed O1–H3
barrier: 414 ± 2 kJ/mol
reaction energy: +228 ± 2 kJ/mol

reactant: CC1(C)C2CC([OH:2])=[C:1]21
product: CC1(C)[C@@H]2CC(=[O:2])[C@@H:1]21
bonds: broken O2–H3; formed C1–H3
barrier: 111 ± 1 kJ/mol
reaction energy: -211 ± 1 kJ/mol

reactant: CC1(C)[C:1]2=[C:2](O)[CH2:3][CH:4]12
product: CC(C)([C:1]#[C:2]O)[CH:4]=[CH2:3]
bonds: broken C1–C4, C2–C3
barrier: 134 ± 1 kJ/mol
reaction energy: -92 ± 1 kJ/mol

reactant: C[C:1]1(C)C2[C:2]1=[C:3](O)[CH2:4]2
product: C[C:1]1(C)C2[C:2](=[C:3]1O)[CH2:4]2
bonds: broken C1–C2, C3–C4; formed C1–C3, C2–C4
barrier: 156 ± 1 kJ/mol
reaction energy: +2 ± 1 kJ/mol

reactant: CC1=COCO[C:1]12[CH:2]=[N:3]2
product: CC1=COCO[C:1]1.[CH:2]#[N:3]
bonds: broken C1–C2, C1–N3
barrier: 139 ± 3 kJ/mol
reaction energy: +134 ± 3 kJ/mol

reactant: CC1=C[O:1][CH2:2][O:3][C:4]12C=N2
product: C/C(C=[O:1])=[C:4]1C=N/1.[CH2:2]=[O:3]
bonds: broken O1–C2, O3–C4
barrier: 195 ± 3 kJ/mol
reaction energy: +126 ± 3 kJ/mol

reactant: CC1=C[O:1][CH2:2][O:3][C:4]12C=N2
product: C/C(C=[O:1])=[C:4]1C=N\1.[CH2:2]=[O:3]
bonds: broken O1–C2, O3–C4
barrier: 198 ± 3 kJ/mol
reaction energy: +129 ± 3 kJ/mol

reactant: CC1=COCO[C:1]12[CH:2]=[N:3]2
product: CC1=COCO[C:1]1=[C:2]=[NH:3]
bonds: broken C1–N3, C2–H4; formed N3–H4
barrier: 214 ± 3 kJ/mol
reaction energy: -32 ± 3 kJ/mol

reactant: CC1=CO[CH2:1][O:2][C:3]12C=[N:4]2
product: C/C(=C/O[CH:1]=[O:2])[C:3]1=C[NH:4]1
bonds: broken C1–H5, O2–C3; formed N4–H5
barrier: 266 ± 3 kJ/mol
reaction energy: +102 ± 3 kJ/mol